Isomers by computed energy, eV (gas phase, electronic energies; best shapes found; machine-learned potential, ±0.03 eV)

CC/C(=C\CS)C(=N)Br  0.00
CC[C@H]1C(Br)=N[C@@H]1CS  0.44
CCC1=C(Br)NC1CS  0.86
CC[C@]12[C@H](Br)N1[C@H]2CS  1.56

C=C1S[C@H]2C(=O)[SiH2]CS[C@H]12  0.00
C#C[C@H]1SC[SiH2]C(=O)[C@@H]1S  0.65
C#C/C=C(\S)C(=O)[SiH2]CS  1.00
C=C=CSC[SiH2]C(=O)C=S  1.40
C=C=CC(S)C(=O)[SiH2]C=S  1.47